Computed reactions and their energies (gas phase, no zero-point energy; reactants and products apart; closed-shell steps only; machine-learned potential, ±3 kJ/mol)

reaction, reaction energy (kJ/mol)
C/N=C(/CN(C)O)C1(C)NS1 -> C/N=C(/C=N/C)C1(C)NS1.O | -101
CP(C)C1(C)C[OH+]1 -> C[C+](CO)P(C)C | -90
CP(C)C1(C)C[OH+]1 -> CC(=[OH+])CP(C)C | -137
CC(=O)O.CSC1CN1 -> CSC1CN1C(C)(O)O | 6
CC(=O)O.CSC1CN1 -> CSC1CN1C(C)=O.O | 19
CC(=O)O.CSC1CN1 -> CSC(N)COC(C)=O | -110
CC(=O)O.CSC1CN1 -> CSC1(C(C)=O)CN1.O | 35